Isomers by computed energy, kJ/mol (gas phase, no zero-point energy; best shapes found)

| isomer | energy |
|---|---|
| C1=NCC/C1=C1/CC=N1 | 0 |
| C=NC(=C)C1=C=NCC1 | 238 ± 9 |
| C1=NCCC=1C1=NCC1 | 243 ± 9 |

| isomer | energy |
|---|---|
| C[C@H]1CN(C)[C@@](C)(N)O1 | 0 |
| C=CCN(C)C(C)(N)O | 62 ± 3 |
| C=[C-]C[NH+](C)C(C)(N)O | 328 ± 3 |

| isomer | energy |
|---|---|
| C=C1CPNC1C | 0 |
| C#CC(C)NPC | 130 ± 2 |
| C=C1C(C)N1PC | 148 ± 2 |
| CP[NH+]1C=[C-]C1C | 375 ± 2 |

| isomer | energy |
|---|---|
| C/N=C(CN)/C(NF)=[N+](/[O-])P | 0 |
| CN(C(=C=NF)CN)N(O)P | 121 ± 3 |
| C/[N+](=C(/C=N\F)CN)N([O-])P | 136 ± 3 |